Lowest calculated barriers found (electronic energies, gas phase; reactants and products apart; closed-shell steps only; from a machine-learned potential)

Reactions of C/C=N/OOC.Fn1osoc(=S)o1
* CO[C@]1(S[C@H](C)N=O)OSON(F)O1, energy change -2.56 ± 0.05 eV   barrier 1.50 ± 0.05 eV

---

Reactions of O=C1[C@H]2CC[C@]1(F)NC2
* O=CC1(F)CCC=CN1, energy change -0.15 ± 0.03 eV   barrier 2.62 ± 0.03 eV
* NCC1CC=C(F)C1=O, energy change -0.10 ± 0.03 eV   barrier 3.01 ± 0.03 eV
* O=CC1(F)CC=CCN1, energy change +0.08 ± 0.03 eV   barrier 3.22 ± 0.03 eV
* F.O=C1C2=NCC1CC2, energy change +2.68 ± 0.03 eV   barrier 3.63 ± 0.03 eV

---

Reactions of CC(=O)SC=N.ClC1CPCO1
* CC(=O)S[C@H](N)P1CO[C@@H](Cl)C1, energy change -1.08 ± 0.04 eV   barrier 2.96 ± 0.04 eV

---

Reactions of C=C1CC(C)=C(Cl)O1
* C=C1CC1(C)C(=O)Cl, energy change +0.46 ± 0.02 eV   barrier 2.79 ± 0.02 eV
* C=C1C[C@]2(C)O[C@]12Cl, energy change +1.35 ± 0.02 eV   barrier 3.66 ± 0.02 eV

---

Reactions of OC1(Cl)PNN=C1F
* Cl.O=c1[pH][nH]nc1F, energy change +0.18 ± 0.02 eV   barrier 1.11 ± 0.03 eV
* O=c1c(F)n[nH]p1Cl.[H][H], energy change +0.12 ± 0.02 eV   barrier 2.33 ± 0.02 eV
* Fc1n[nH]pc1Cl.O, energy change -0.77 ± 0.02 eV   barrier 2.33 ± 0.03 eV

---

Reactions of C/N=C1/CCC(C)(C)C1O
* CN[C@]12CCC(C)(C)[C@H]1O2, energy change +0.36 ± 0.03 eV   barrier 2.84 ± 0.03 eV
* C=NC1=CC(C)(C)CC1.O, energy change +0.52 ± 0.03 eV   barrier 3.09 ± 0.03 eV
* C.CC(C)(C=O)CCC#N, energy change +0.13 ± 0.03 eV   barrier 3.26 ± 0.03 eV
* C/N=C/CCC(C)(C)C=O, energy change +0.34 ± 0.03 eV   barrier 3.66 ± 0.09 eV
* C/N=C(\C=O)CCC(C)C, energy change +0.50 ± 0.03 eV   barrier 3.81 ± 0.03 eV
* CN=C=CCC(C)(C)CO, energy change +1.08 ± 0.03 eV   barrier 4.76 ± 0.03 eV

---

Reactions of C=C(C)C(C)(C#CCl)CC
* C=C.C=C(C)C(C)=C=CCl, energy change +0.61 ± 0.03 eV   barrier 2.39 ± 0.03 eV

---

Reactions of CCO/C(C)=C(/CBr)OC
* Br.C=C(OC)C(=C)OCC, energy change +0.47 ± 0.03 eV   barrier 1.22 ± 0.03 eV
* C=C.COC(CBr)C(C)=O, energy change +0.21 ± 0.03 eV   barrier 2.02 ± 0.03 eV
* C=C.CO/C(CBr)=C(/C)O, energy change +0.49 ± 0.03 eV   barrier 2.89 ± 0.03 eV
* CCOC(C)=C=CBr.CO, energy change +1.13 ± 0.03 eV   barrier 3.19 ± 0.03 eV
* C=C=C(CBr)OC.CCO, energy change +1.25 ± 0.03 eV   barrier 3.47 ± 0.03 eV
* CO[C@H](CBr)[C@@]1(C)CCO1, energy change 0.00 ± 0.03 eV   barrier 4.23 ± 0.03 eV

---

Reactions of CO[C@H](N(N)N)[C@@](C)(N)O
* COC(C(C)=O)N(N)N.N, energy change +0.37 ± 0.03 eV   barrier 1.69 ± 0.03 eV
* CO[C@H](N=N)[C@@](C)(N)O.N, energy change -0.23 ± 0.03 eV   barrier 1.85 ± 0.03 eV
* COC(C(C)=N)N(N)N.O, energy change +0.56 ± 0.03 eV   barrier 2.34 ± 0.03 eV
* C=C(N)C(OC)N(N)N.O, energy change +0.69 ± 0.03 eV   barrier 2.37 ± 0.03 eV
* CC(N)=O.CO[CH-]N(N)[NH3+], energy change +3.02 ± 0.03 eV   barrier 2.79 ± 0.03 eV
* C.COC(C(N)=O)N(N)N, energy change -0.18 ± 0.03 eV   barrier 3.31 ± 0.03 eV
* COC(C)C(N)=O.N[N-][NH3+], energy change +1.63 ± 0.03 eV   barrier 3.73 ± 0.03 eV

---

Reactions of CN1OB2CN=C2[SiH](C)S1
* CN1OB2CNC2=[Si](C)S1, energy change +0.84 ± 0.03 eV   barrier 3.27 ± 0.03 eV

---

Reactions of CC#CO/C(N)=N/F
* CC=C=O.N=C=NF, energy change +0.68 ± 0.02 eV   barrier 2.11 ± 0.02 eV

---

Reactions of C[C@]1(O)C[C@@]2(CO2)N1
* CC(=O)CC1(N)CO1, energy change -0.72 ± 0.02 eV   barrier 1.83 ± 0.02 eV
* CC1(O)C=C(CO)N1, energy change -0.04 ± 0.02 eV   barrier 2.18 ± 0.02 eV
* C=C(O)CC1(N)CO1, energy change -0.32 ± 0.02 eV   barrier 2.59 ± 0.02 eV
* CC1(O)CC(=O)CN1, energy change -1.70 ± 0.02 eV   barrier 2.60 ± 0.02 eV
* CC1=CC2(CO2)N1.O, energy change +1.15 ± 0.02 eV   barrier 2.87 ± 0.02 eV